Easiest calculated reactions found for [SiH3]CCBr, by partner (gas phase, electronic energies; reactants and products apart; closed-shell steps only; from a machine-learned potential, ±2 kJ/mol)

- dimethylborane → C.CB[SiH2]CCBr (barrier 99 kJ/mol, reaction energy 21 kJ/mol)
- methylborane → CBC([SiH3])CBr.[H][H] (barrier 101 kJ/mol, reaction energy -7 kJ/mol)
- hydrogen fluoride → F[SiH2]CCBr.[H][H] (barrier 136 kJ/mol, reaction energy -115 kJ/mol)
- formic acid → OCO[SiH2]CCBr (barrier 153 kJ/mol, reaction energy -120 kJ/mol)
- N,N-dimethylvinylamine → CC([SiH2]CCBr)N(C)C (barrier 239 kJ/mol, reaction energy -94 kJ/mol)